Retro-[2+1] cycloaddition, calculated (gas phase, no zero-point energy; products apart; ±0.03 eV)

(barrier, reaction energy; eV)
- O=C1OC1(Cl)Cl → O=C(Cl)Cl.[C-]#[O+]: 0.69, -1.28
- CS[C@@]1(CF)C(=O)[C@H]1C → C/C=C(/CF)SC.[C-]#[O+]: 1.24, -0.81
- CO[C@@H]1C=N[C@@]2(C1)SC2=O → COC1C=NC(=S)C1.[C-]#[O+]: 1.29, -0.12
- NCCO/N=C1\CN1 → C=N.[C-]#[N+]OCCN: 2.23, 0.96